Isomers, calculated energies in kcal/mol (gas phase, electronic energies; best shapes found; from a machine-learned potential, ±0.4 kcal/mol)

| isomer | energy |
|---|---|
| COCC#CC(C)(C)O | 0.0 |
| CC=C=C(CO)COC | 1.3 |
| COCC#CC(C)CO | 2.0 |